Computed reactions, easiest found (gas phase, electronic energies; relative to separate molecules; ±2 kJ/mol)

C=CC(=O)CS(C)=O.CP(C)C
1. CP(C)CC/C=C(\O)CS(C)=O; activation energy 222 kJ/mol   ΔE -69 kJ/mol  (addition)

---

O=C(/C=C\S)CF
1. O/C(=C\C=S)CF; activation energy 19 kJ/mol   ΔE -4 kJ/mol  ([1,5] hydrogen shift)
2. OC(/C=C\S)=C/F; activation energy 285 kJ/mol   ΔE 67 kJ/mol  ([1,3] hydrogen shift)